Calculated relative energies of isomers, eV (gas phase, no zero-point energy; best shapes found; ±0.02 eV)

isomer,energy
C=C[Si](C)(C)Cl,0.00
C=C[SiH](Cl)CC,0.64
C[SiH](Cl)C1CC1,0.68
C=C[SiH](C)CCl,1.95
C[C@@H]1[C@@H](Cl)[Si@@H]1C,2.69

isomer,energy
CCC/[S+]=C/OC,0.00
C=CCSC[OH+]C,0.92
C=CC[SH+]COC,0.99
C=CCC[SH+]OC,1.29

isomer,energy
CC1=CN=NCC1,0.00
CC1=CCN=NC1,0.01
CC1C=CN=NC1,0.13
CC12CC=NN1C2,0.30
CC12C[C]NN1C2,1.71

isomer,energy
FCC1CCPC1,0.00
CP1CC1(C)CF,0.53
C=C(CF)CPC,0.73
CPCC1(F)CC1,1.01

isomer,energy
C/N=C(\Cl)C(C)(O)/C=C/N,0.00
CN[C@@]1(Cl)O[C@@]1(C)/C=C/N,0.71
CN[C@@]1(Cl)[C@@H](C=N)[C@]1(C)O,0.73

isomer,energy
CC#CC(=C=O)SC,0.00
C=C=C=C(C=O)SC,0.26
C=C=C1C(O)=C1SC,1.98

isomer,energy
CCC(C)(S)NC=O,0.00
CCC(C)(S)/N=C/O,0.40
CCC(C)([S-])/[NH+]=C/O,1.72

isomer,energy
C=C(N)C(C)(C)F,0.00
CC(C)C(=N)CF,0.21
CC(C)=C(N)CF,0.29
CC1(C)CC1(N)F,0.43

isomer,energy
CCC(C)(C#N)CF,0.00
CC1(CF)CCC1=N,0.87
CC1(CF)[C]NCC1,1.63

isomer,energy
C/C(=C/CF)P=N,0.00
CC(=N)/P=C/CF,0.22
CC1(/C=C/F)NP1,0.40
CC1(CCF)N=P1,0.42
C[C@@]12NP1[C@@H]2CF,0.50